Isomers, calculated energies in kcal/mol (gas phase, no zero-point energy; best shapes found; ±0.6 kcal/mol)

| isomer | energy |
|---|---|
| CCO/C=N/C(=S)CN | 0.0 |
| CCOC1N=C(CN)S1 | 9.3 |
| CCOC/N=C1/SC1N | 21.9 |

---

| isomer | energy |
|---|---|
| B/C(=C/C#N)NC(=C)C | 0.0 |
| BC(=N)C=C=NC(=C)C | 28.1 |
| BC1=CC2=NC2(C)CN1 | 32.6 |

---

| isomer | energy |
|---|---|
| CC#CB(O)O | 0.0 |
| OB(O)C1=CC1 | 25.9 |
| C/C=C1\OB1O | 32.2 |
| OB(O)C1C=C1 | 32.6 |
| OB1OC12CC2 | 43.8 |

---

| isomer | energy |
|---|---|
| CC/C=[NH+]\C(O)=C(/[O-])F | 0.0 |
| CCC1NC(O)=C(F)O1 | 4.3 |
| CCC1[NH2+]C([O-])=C(F)O1 | 25.6 |
| CC/C=[O+]\[C-](F)C(=N)O | 43.7 |